Isomers, calculated energies in kJ/mol (electronic energies, gas phase; best shapes found; machine-learned potential, ±2 kJ/mol)

N=C/C=C(\[SiH3])CN  0
NC=C=C([SiH3])CN  64
NCC1=C(CN)[SiH2]1  72

---

CC1=CCCC1(C)F  0
C=C(F)/C(C)=C/CC  81
C=C/C=C(/C)C(C)F  81
C=C(F)/C(C)=C\CC  90
C/C(F)=C(/C)C1CC1  116

---

CCN/C(C)=N\C(Br)=N\O  0
CCN(O)/C(Br)=N\C(C)=N  30
CC/N=C(C)\N=C(\Br)NO  56

---

NC1CC[SiH2]N1  0
N=CCC(N)[SiH3]  164
N[C@H]1C[C@@H]([SiH3])N1  193